Hydrogen transfer between molecules, calculated (gas phase, electronic energies; relative to separate molecules; products in contact; closed-shell steps only; from a machine-learned potential)

(reaction energy; kcal/mol)
- CC(=O)/C=C/N(C)C.O=[O+][O-] → C=[N+](C)/C=C/C(C)=O.[O-]OO: +4 ± 2
- CCC12CN1P2.NC=C=CN → CCC12CN1[P-]2.N/C=C/C=[NH2+]: +9 ± 2
- O=C1C=C(C2CO2)C(=O)O1.[CH2-][S+](C)C → C[S+](C)C.O=C1OC([O-])=C/C1=C1/CO1: +2 ± 1
- C=CC(=O)CSC.NN → C/C=C(\[O-])CSC.N=[NH2+]: +35 ± 2
- C=C1NCPS1.CC1(Br)NC1=S → CC1(Br)N=C1[S-].CC1=[NH+]CPS1: -16 ± 1
- C/C=C\SNC.NNC1CS1 → CC/C=[S+]/NC.N[N-]C1CS1: +39 ± 2
- NNC(N)=S.O=C=NSC=O → N=C([S-])NN.O=C/N=[S+]/C=O: +66 ± 2
- CC(=O)/C=C/[N+](=O)[O-].CNC → C=[NH+]C.CC(=O)/C=C/N([O-])O: +34 ± 2
- CC(=O)/C=C/CN.CN(C)C → C/C([O-])=C/CCN.C=[N+](C)C: +35 ± 1